Loss of formic acid, calculated reaction energy and barrier (gas phase, no zero-point energy; products apart; closed-shell steps only; from a machine-learned potential)

(reaction energy, barrier; kcal/mol)
CC(C)(F)P(N)OCO → CC(C)(F)PN.O=CO: 15.6 ± 0.6, 71.3 ± 0.6
CO[C@H](N)[C@@](Cl)(C=O)NO → COC(N)C(=N)Cl.O=CO: -36.4 ± 0.7, 53.7 ± 0.7
CC(C)(CN)OC=O → C=C(C)CN.O=CO: 17.5 ± 0.6, 45.1 ± 0.6
C=C1CC1OCO → CC1=CC1.O=CO: -1.9 ± 0.3, 53.9 ± 0.3
C=C(OC=O)C(O)=S → C#CC(O)=S.O=CO: 29.7 ± 0.6, 59.6 ± 0.6
CC(C)=COC(=O)O → C=C(C)C=O.O=CO: 20.7 ± 0.3, 70.0 ± 0.3